Isomers, calculated energies in kcal/mol (gas phase, electronic energies; best shapes found; ±0.7 kcal/mol)

isomer,energy
C=C=C(Cl)/C(=C/O)COC,0
C=C(CO)C(Cl)=C=COC,2
C=C=C(Cl)/C(=C/OC)CO,2
C#C/C(Cl)=C(/CO)COC,6